Lowest calculated barriers found (gas phase, electronic energies; reactants and products apart; closed-shell steps only)

CO[C@]1(C)CCC[SiH2][C@]1(O)Cl

| product | barrier (kJ/mol) | reaction energy (kJ/mol) | kind |
|---|---|---|---|
| COC1(C)CCC[SiH2]C1=O.Cl | 117 ± 3 | 46 ± 3 | loss of hydrogen chloride |
| CO[C@]1(C)CCC[Si@@H](O)[C@H]1Cl | 246 ± 3 | -180 ± 3 |  |
| C=C1CCC[SiH2]C1(O)Cl.CO | 263 ± 3 | 71 ± 3 | loss of methanol |
| COC(C)(CCC[SiH3])C(=O)Cl | 355 ± 3 | 30 ± 3 |  |

O=[N+]([O-])C1C=C[NH+]=C1

| product | barrier (kJ/mol) | reaction energy (kJ/mol) | kind |
|---|---|---|---|
| O=[N+]([O-])C1C=CC=[NH+]1 | 34 ± 2 | -28 ± 2 | [1,5] shift of a group |
| N=CC1C=CO[N+]1=O | 288 ± 2 | 97 ± 2 | [1,5] shift of a group |

N#C/N=C\CN

| product | barrier (kJ/mol) | reaction energy (kJ/mol) | kind |
|---|---|---|---|
| N#CN1CC1N | 192 ± 2 | 49 ± 2 |  |
| N=C=NC1CN1 | 214 ± 2 | 72 ± 2 |  |
| N=C=N/C=C/N | 230 ± 2 | 7 ± 2 | [1,5] hydrogen shift |
| N=C1N=CCN1 | 253 ± 2 | -71 ± 2 |  |
| C=N.C=NC#N | 326 ± 9 | 114 ± 2 |  |

C=CC#COO.C=CC=C=S

| product | barrier (kJ/mol) | reaction energy (kJ/mol) | kind |
|---|---|---|---|
| C=CC1=C(OO)C(=S)C=CC1 | 88 ± 3 | -367 ± 3 | [4+2] cycloaddition |

C=C1O[C@H](OC)[C@@H](O)O1

| product | barrier (kJ/mol) | reaction energy (kJ/mol) | kind |
|---|---|---|---|
| COC(C=O)OC(C)=O | 168 ± 2 | -55 ± 2 |  |
| C=C(O)OC(C=O)OC | 208 ± 2 | 49 ± 2 |  |
| C=C1OC=C(O)O1.CO | 347 ± 2 | 128 ± 2 | loss of methanol |
| C=COC(OC)C(=O)O | 359 ± 2 | -9 ± 2 |  |

C=C(CO)C(/C=C/C)CC

| product | barrier (kJ/mol) | reaction energy (kJ/mol) | kind |
|---|---|---|---|
| CC[C@H]1[C@H]2[C@@H](C)C[C@]21CO | 271 ± 9 | 48 ± 2 |  |
| C=C(CO)[C@]1(CC)C[C@H]1C | 296 ± 2 | 23 ± 2 |  |
| C=CC(/C=C/C)CC.C=O | 337 ± 9 | 86 ± 2 | loss of formaldehyde |